Calculated reactions, lowest barriers found (gas phase, electronic energies; products apart; closed-shell steps only; machine-learned potential)

product, barrier, reaction energy (kJ/mol)

C[C@]12C[C@H]1[C@H]2N=O
C=C/C(C)=C/N=O	148 ± 9	-123 ± 2
C=C1CC1/C=N/O	216 ± 2	-80 ± 2
COCCC(=O)OO
C=CC(=O)OO.CO	237 ± 1	71 ± 1  (loss of methanol)
COC/C=C(\O)OO	329 ± 1	104 ± 1  ([1,3] hydrogen shift)
CC(=O)CC(=O)OO
CC1(O)CC(=O)OO1	165 ± 1	-25 ± 1
CC(=O)CC1(O)OO1	224 ± 1	64 ± 1
C/C(O)=C\C(=O)OO	242 ± 1	15 ± 1  ([1,3] hydrogen shift)
C/C(O)=C/C(=O)OO	250 ± 1	-15 ± 1  ([1,3] hydrogen shift)
C=C(O)CC(=O)OO	294 ± 2	39 ± 1  ([1,3] hydrogen shift)
C.O=C1CC(=O)OO1	307 ± 1	2 ± 1  (loss of methane)
CS(=O)(=O)CC(=O)OO
CS1(=O)(O)CC(=O)OO1	175 ± 3	158 ± 3
CS(=O)(O)=CC(=O)OO	225 ± 3	129 ± 3  ([1,3] hydrogen shift)
C=S(=O)(O)CC(=O)OO	270 ± 3	188 ± 3  ([1,3] hydrogen shift)
CS(=O)(=O)/C=C(\O)OO	298 ± 3	69 ± 3  ([1,3] hydrogen shift)
CC(C)(C)CC(=O)OO
C=C(C)C.C=C(O)OO	300 ± 2	217 ± 2
CC(C)(C)/C=C(\O)OO	337 ± 2	125 ± 2  ([1,3] hydrogen shift)
O=C(CC1CO1)OO
O=C(/C=C/CO)OO	231 ± 1	-49 ± 1
O=CCCC(=O)OO	256 ± 8	-101 ± 1
CC(=O)CC(=O)OO	257 ± 9	-114 ± 1
[CH2-]/[O+]=C\CC(=O)OO	279 ± 8	187 ± 1  (ring opening)
Nc1ccc(CC(=O)OO)cc1
N=C1C=CC(CC(=O)OO)=CC1	342 ± 4	115 ± 4  ([1,3] hydrogen shift)
C=CCCC(=O)OO
C=CCCC1(O)OO1	218 ± 1	66 ± 1
C=CC/C=C(\O)OO	335 ± 1	112 ± 1  ([1,3] hydrogen shift)